Calculated reactions, lowest barriers found (gas phase, no zero-point energy; products apart; closed-shell steps only)

reaction, reaction energy, barrier (kcal/mol)
C=C(N)/C(F)=C(/OO)SS >> CC1(N)C(F)=C(OO)S1=S  6 ± 1  21 ± 1
C=C(N)/C(F)=C(/OO)SS >> N/C(CS)=C(\F)C(=S)OO  -18 ± 1  34 ± 1
NS[C@H]1C[C@@H]1N >> NC(N)CC=S  -15 ± 1  50 ± 1
NS[C@H]1C[C@@H]1N >> N/C=C/CSN  -10 ± 1  66 ± 2
NS[C@H]1C[C@@H]1N >> NCC(N)C=S  -12 ± 1  67 ± 1
BC/C=C\C=C\CCC >> BCC/C=C/C=C/CC  2 ± 1  92 ± 1
C=CCOS(=O)(=O)O >> C=CC[OH+]S(=O)(=O)[O-]  14 ± 1  37 ± 1
C=CCOS(=O)(=O)O >> CC1COS(=O)(=O)O1  -9 ± 1  38 ± 1
C=CCOS(=O)(=O)O >> O=S1(=O)OCCCO1  -8 ± 1  47 ± 1
C=CCOS(=O)(=O)O >> C=CC=O.O=S(O)O  14 ± 1  79 ± 1
C=CCOS(=O)(=O)O >> O=CCCS(=O)(=O)O  -15 ± 1  83 ± 1
C=CCOS(=O)(=O)O >> C=C1COS1(=O)(O)O  52 ± 1  83 ± 1